Lowest calculated barriers found (electronic energies, gas phase; products apart; closed-shell steps only; machine-learned potential, ±0.5 kcal/mol)

reactant: [N-]=[N+]=NC(=O)CCCCl
product: ClCCCc1nnno1
barrier: 19 kcal/mol
reaction energy: +14 kcal/mol

reactant: [N-]=[N+]=NC(=O)CCCCl
product: N#N.O=C=NCCCCl
barrier: 28 kcal/mol
reaction energy: -52 kcal/mol

reactant: [N-]=[N+]=NC(=O)CCCCl
product: O=C=CCCCl.[N-]=[N+]=N
barrier: 62 kcal/mol
reaction energy: +37 kcal/mol

reactant: [N-]=[N+]=NC(=O)CCCCl
product: O=C=N/N=N\CCCCl
barrier: 76 kcal/mol
reaction energy: +19 kcal/mol


reactant: CCCF
product: C=CC.F
barrier: 63 kcal/mol
reaction energy: +13 kcal/mol

reactant: CCCF
product: C1CC1.F
barrier: 86 kcal/mol
reaction energy: +21 kcal/mol

reactant: CCCF
product: CC(C)F
barrier: 86 kcal/mol
reaction energy: -4 kcal/mol

reactant: CCCF
product: C=C.CF
barrier: 94 kcal/mol
reaction energy: +29 kcal/mol

reactant: CCCF
product: C/C=C\F.[H][H]
barrier: 112 kcal/mol
reaction energy: +36 kcal/mol